Computed reactions, easiest found (gas phase, electronic energies; products in contact; ±1.2 kJ/mol)

CC(O)(O)CC=[OH+]

| product | reaction energy (kJ/mol) | barrier (kJ/mol) | kind |
|---|---|---|---|
| C.O=CCC(O)=[OH+] | 29 | 214 | loss of methane |